Computed reactant, transition state and product (gas phase, electronic energies; ±3 kJ/mol)

CCC(C)/C(N)=N/CCO → CC[C@H](C)[C@]1(N)NCCO1

Reactant (Å):
C -2.05 -0.21 -1.97
C -1.30 1.09 -1.74
C -0.61 1.16 -0.38
C 0.13 2.49 -0.20
C 0.34 0.02 -0.13
N 1.20 -0.30 -1.16
N 0.30 -0.58 1.00
C 1.25 -1.64 1.28
C 1.23 -1.87 2.78
O -0.08 -2.09 3.24
H -1.38 -1.06 -1.93
H -2.54 -0.21 -2.95
H -2.82 -0.35 -1.21
H -1.98 1.94 -1.82
H -0.56 1.23 -2.54
H -1.37 1.07 0.40
H 0.88 2.63 -0.98
H 0.63 2.53 0.77
H -0.57 3.32 -0.26
H 2.00 -0.87 -0.96
H 1.33 0.39 -1.88
H 2.27 -1.38 0.97
H 0.95 -2.56 0.76
H 1.67 -1.00 3.28
H 1.82 -2.76 3.05
H -0.60 -1.40 2.80

Transition state (Å), 176 kJ/mol above it:
C -1.92 0.17 -2.31
C -1.26 1.27 -1.50
C -0.83 0.82 -0.10
C -0.22 1.96 0.73
C 0.16 -0.30 -0.14
N 1.25 -0.18 -0.89
N -0.05 -1.37 0.58
C 1.06 -2.18 1.10
C 1.75 -1.25 2.17
O 0.84 -0.42 2.70
H -1.24 -0.67 -2.47
H -2.25 0.53 -3.28
H -2.80 -0.22 -1.78
H -1.95 2.11 -1.37
H -0.40 1.68 -2.04
H -1.71 0.44 0.42
H 0.60 2.43 0.20
H 0.15 1.56 1.68
H -0.99 2.72 0.92
H 2.04 -0.77 -0.72
H 1.41 0.69 -1.37
H 1.70 -2.52 0.28
H 0.61 -3.05 1.56
H 2.59 -0.72 1.64
H 2.25 -1.94 2.87
H -0.65 -1.15 1.38

Product (Å), at 10 kJ/mol:
C -2.19 -0.10 -1.64
C -1.37 1.08 -1.13
C -0.68 0.89 0.22
C -0.20 2.25 0.74
C 0.50 -0.09 0.18
N 1.52 0.35 -0.75
N 0.12 -1.45 -0.15
C 1.07 -2.30 0.58
C 1.73 -1.37 1.62
O 1.01 -0.16 1.53
H -1.56 -0.94 -1.91
H -2.76 0.19 -2.53
H -2.91 -0.43 -0.89
H -2.03 1.95 -1.03
H -0.61 1.35 -1.87
H -1.39 0.48 0.94
H 0.48 2.71 0.02
H 0.30 2.15 1.70
H -1.05 2.92 0.86
H 2.03 -0.44 -1.12
H 2.16 0.99 -0.30
H 1.82 -2.72 -0.10
H 0.54 -3.14 1.04
H 2.78 -1.21 1.40
H 1.64 -1.74 2.64
H -0.81 -1.61 0.21

Bond lengths, start to saddle to product (Å; atoms in order): O10-H26 0.96, 2.12, 2.67; C5-O10 3.99, 2.92, 1.44; N7-H26 2.17, 1.02, 1.01